Calculated reactions, lowest barriers found (gas phase, no zero-point energy; products apart; closed-shell steps only; from a machine-learned potential)

reaction, reaction energy, barrier (kcal/mol)
BC(F)=C=CC(C)S>>BC(F)C#C.CC=S,33.7 ± 0.6,50.8 ± 0.6
BC(F)=C=CC(C)S>>B[C@H](F)C1=C[C@@H](C)S1,-7.7 ± 0.6,61.5 ± 0.8
C[C@H]1CPS[C@H]1C>>CCC(C)CP=S,9.5 ± 0.5,63.7 ± 2.1
C[C@H]1CPS[C@H]1C>>C=CC(C)CPS,21.4 ± 0.5,70.5 ± 0.5
C[C@H]1CPS[C@H]1C>>C/C=C(/C)CPS,16.1 ± 0.5,71.1 ± 0.5
C[C@H]1CPS[C@H]1C>>C[C@@H](C=P)[C@H](C)S,33.1 ± 0.5,76.4 ± 0.5
C[C@H]1CPS[C@H]1C>>CC1CCSPC1,-0.8 ± 0.5,88.1 ± 0.5